Isomers by computed energy, kcal/mol (electronic energies, gas phase; best shapes found; machine-learned potential)

C=C(OC)C(CC)OC  0
C=CC(CC)(OC)OC  0
C/C=C(\OC)C(C)OC  4 ± 1
CC[C@@]1(OC)C[C@@H]1OC  14 ± 1

C[C@@H](CCF)[C@]1(CF)SC1=O  0
C/C=C(/CF)C(=S)OCCF  4 ± 1
C=C/C(CF)=C(\S)OCCF  19 ± 1

CC1(Cl)COC1=[NH2+]  0
CC1(CCl)OC1=[NH2+]  14 ± 1
CC(N)(C#[O+])CCl  17 ± 1
CC([CH+]Cl)C(N)=O  22 ± 1
C/C(CCl)=[O+]/[C]N  44 ± 1
C/C(CCl)=[O+]\[C]N  44 ± 1
CC(CCl)C1=[NH+]O1  81 ± 1

C=C[Si](C)(C)C(Cl)=C=S  0
C[Si]1(C)[C@@H]2C[C@@]1(Cl)[C]S2  27 ± 1
C[Si]1(C)CC1SC#CCl  38 ± 1

C/N=C1\N=C(C)C1=O  0
CC(=N)C(=O)C1=NC1  17 ± 1
CC(=N)/C(O)=C1C=N/1  28 ± 1

CC1=C(N)OCC(C)(C)C1=O  0
C[C@@H]1C(=O)[C@]2(C)CO[C@@]1(N)C2  4 ± 1
CC1C(=N)OCC(C)(C)C1=O  5 ± 1
CC1=C([O-])C(C)(C)C[OH+]C1=N  54 ± 1

CC(=N)C(C)F  0
C=C(N)C(C)F  3 ± 1
C=C(F)C(C)N  8 ± 1
C[C@@]1(N)C[C@H]1F  18 ± 1
C=C([NH3+])[C-](C)F  72 ± 1
[CH-]=C([NH3+])C(C)F  77 ± 1

CC(=O)ON(C(C)=O)C(=O)O  0
CC(=O)OC(=O)N(O)C(C)=O  12 ± 1
C=C(O)N(OC(C)=O)C(=O)O  28 ± 1

CCC(C)(C#N)C/C=C(/C)Br  0
CCC(C)(C#N)C/C=C(\C)Br  2 ± 1
C=CC(C)(Br)N=C=C(C)CC  31 ± 1

O=C(O)/C=C1/CC(=O)CS1  0
O=C(O)c1ccc(CS)o1  6 ± 1
O=C(O)C#CCC(=O)CS  40 ± 1
O=C(O)C#C/C=C(/O)CS  44 ± 1
O=C(O)C#CC/C(O)=C\S  50 ± 1
O=C(O)C1=C=CC(CS)O1  85 ± 1
O=C(C=[SH+])CC=C=C([O-])O  86 ± 2